Calculated start, saddle point and product (electronic energies, gas phase; from a machine-learned potential, ±4 kJ/mol)

CC#[O+].O=C(F)Cc1cccs1 → CC(=O)C1(CC(=O)F)C=CC=[S+]1 (addition)

20
reactant, positions in Å
C 1.48 -1.12 1.20
C 1.75 -1.52 -0.22
O 1.14 -1.22 -1.20
F 2.81 -2.30 -0.32
C 0.22 -0.34 1.35
C 0.01 0.99 1.09
C -1.34 1.38 1.30
C -2.13 0.34 1.70
S -1.23 -1.11 1.85
H 2.35 -0.53 1.52
H 1.49 -2.02 1.81
H 0.81 1.67 0.83
H -1.71 2.39 1.19
H -3.18 0.36 1.96
C -0.23 0.89 -2.39
C -0.99 -0.13 -1.71
O -1.71 -0.88 -1.31
H 0.39 0.38 -3.13
H -0.94 1.57 -2.86
H 0.39 1.39 -1.66

20
transition state, 35 kJ/mol above the reactant
C 1.36 -0.73 0.73
C 1.51 -1.87 -0.24
O 0.69 -2.26 -1.00
F 2.71 -2.42 -0.15
C -0.03 -0.16 0.77
C -0.34 1.16 1.16
C -1.66 1.30 1.58
C -2.34 0.09 1.58
S -1.37 -1.22 1.13
H 2.09 0.04 0.47
H 1.66 -1.08 1.72
H 0.38 1.96 1.11
H -2.13 2.24 1.84
H -3.38 -0.07 1.82
C 0.49 0.56 -2.08
C -0.69 0.39 -1.21
O -1.83 0.45 -1.29
H 0.61 -0.37 -2.64
H 0.25 1.37 -2.77
H 1.39 0.78 -1.52

20
product, 21 kJ/mol relative to the reactant
C 1.19 -0.69 0.57
C 1.31 -1.99 -0.18
O 0.43 -2.52 -0.79
F 2.52 -2.50 -0.08
C -0.18 -0.05 0.36
C -0.41 1.18 1.14
C -1.60 1.24 1.78
C -2.32 0.02 1.64
S -1.55 -1.16 0.77
H 1.99 -0.02 0.25
H 1.37 -0.89 1.63
H 0.31 1.99 1.12
H -1.98 2.08 2.34
H -3.30 -0.17 2.05
C 0.71 0.62 -2.07
C -0.48 0.42 -1.19
O -1.61 0.65 -1.49
H 1.20 -0.34 -2.27
H 0.36 1.04 -3.00
H 1.43 1.28 -1.60

Bond lengths, start to saddle to product (Å; atoms in order): C5-C16 3.30, 2.16, 1.64